Easiest reactions found, calculated (gas phase, electronic energies; reactants and products apart; closed-shell steps only; machine-learned potential)

CC([SiH3])Cl

| product | barrier (kcal/mol) | reaction energy (kcal/mol) | kind |
|---|---|---|---|
| CC[SiH2]Cl | 50.7 ± 0.3 | -39.2 ± 0.3 |  |
| C=C[SiH3].Cl | 56.6 ± 0.3 | 18.5 ± 0.3 | loss of hydrogen chloride |
| CC=[SiH2].Cl | 73.5 ± 2.0 | 36.4 ± 0.3 | loss of hydrogen chloride |
| CC(=[SiH2])Cl.[H][H] | 100.1 ± 0.3 | 54.6 ± 0.3 | loss of hydrogen |

* * *

CC(Cl)CC#N.O=CO

| product | barrier (kcal/mol) | reaction energy (kcal/mol) | kind |
|---|---|---|---|
| CC(Cl)CC(=N)OC=O | 22.0 ± 0.6 | -1.3 ± 0.6 | addition |
| CC(Cl)C=C=NC(O)O | 48.7 ± 0.7 | 27.2 ± 0.6 | addition |

* * *

Br.Nc1ccc(CCCl)cc1

| product | barrier (kcal/mol) | reaction energy (kcal/mol) | kind |
|---|---|---|---|
| NC1=CC=C(CCCl)CC1Br | 38.1 ± 0.8 | 9.5 ± 0.8 | addition |

* * *

CC(Cl)C(F)F.NN

| product | barrier (kcal/mol) | reaction energy (kcal/mol) | kind |
|---|---|---|---|
| C[C@@H](Cl)[C@H](F)NN.F | 72.5 ± 0.6 | -9.7 ± 0.6 |  |

* * *

CCC1CC(=C=NC)CNS1

| product | barrier (kcal/mol) | reaction energy (kcal/mol) | kind |
|---|---|---|---|
| CCC1CC(=C=NC)C[NH+]1[S-] | 60.2 ± 2.1 | 16.2 ± 0.8 | [1,2] shift of a group |
| C=C(/C=N/C)CNS/C=C/C | 64.1 ± 0.8 | 9.3 ± 0.8 |  |

* * *

CS[C@@H](O)[C@@H]1N=CN[C@H]1C

| product | barrier (kcal/mol) | reaction energy (kcal/mol) | kind |
|---|---|---|---|
| CS.C[C@@H]1NC=N[C@H]1C=O | 52.0 ± 0.7 | 16.6 ± 0.7 | loss of methanethiol |

* * *

CC[SiH](OC)C1=C(O)CC1=O

| product | barrier (kcal/mol) | reaction energy (kcal/mol) | kind |
|---|---|---|---|
| C=C(O)C(=C=O)[SiH](CC)OC | 27.1 ± 0.8 | -0.8 ± 0.8 | ring opening |
| C=C=O.CC[SiH](C#CO)OC | 72.4 ± 0.8 | 47.8 ± 0.8 | retro-[2+2] cycloaddition |
| CC[SiH](OC)C(=C=O)C(C)=O | 74.8 ± 0.8 | -17.0 ± 0.8 |  |
| CC[Si@@H](OC)[C@@H]1C(=O)C=C1O | 99.1 ± 0.8 | 6.1 ± 0.8 |  |
| CC[Si@@H]1OC[C@@]2(O)CC(=O)[C@H]12 | 100.2 ± 0.8 | 11.6 ± 0.8 |  |

* * *

CC#CC(C)Cl.Cl

| product | barrier (kcal/mol) | reaction energy (kcal/mol) | kind |
|---|---|---|---|
| C/C=C(/Cl)C(C)Cl | 39.7 ± 0.5 | -28.7 ± 0.5 | addition |
| C/C(Cl)=C\C(C)Cl | 42.0 ± 0.5 | -30.4 ± 0.5 | addition |